Computed reactions, easiest found (gas phase, electronic energies; products apart; machine-learned potential, ±0.8 kcal/mol)

product, reaction energy, barrier (kcal/mol)

**COC/C(F)=C1/CC(N)(O)O1**
COC/C(F)=C(\O)CC(N)=O	-29.2	15.6
COCC(F)C(=O)CC(N)=O	-39.0	17.5
COC/C(F)=C(\O)CC(=N)O	-16.6	20.3
COC/C(F)=C1/CC(=O)O1.N	2.0	39.3  (loss of ammonia)
C=C(F)[C@@H]1C[C@](N)(O)O1.C=O	6.6	50.7  (loss of formaldehyde)